Substituent effects on [R]C(C)(O)OC (loss of methanol), calculated (gas phase, electronic energies; products apart; lowest routes found; ±0.4 kcal/mol)

R = cyclopropyl: COC(C)(O)C1CC1 → CC(=O)C1CC1.CO

| R | barrier relative to R = H (kcal/mol) | reaction energy (kcal/mol) |
|---|---|---|
| dimethylamino | -14.6 | -2.7 |
| amino | -11.4 | -0.7 |
| methoxy | -8.2 | -0.9 |
| methylthio | -5.6 | 0.8 |
| phenoxy | -5.4 | 2.5 |
| mercapto | -4.7 | 3.6 |
| cyclopropyl | -4.2 | 8.4 |
| hydroxymethyl | -4.2 | 10.7 |
| 4-methylphenyl | -3.9 | 8.6 |
| 2-hydroxyethyl | -3.8 | 9.5 |
| dimethylphosphino | -3.8 | 8.7 |
| trimethylsilyl | -3.7 | 11.4 |
| phenyl | -3.6 | 9.0 |
| tert-butyl | -3.6 | 9.8 |
| 4-fluorophenyl | -3.6 | 8.9 |
| dihydroxyboryl | -3.6 | 11.4 |
| fluoro | -3.4 | 8.0 |
| 2-furyl | -3.2 | 7.9 |
| isopropenyl | -3.2 | 8.3 |
| propynyl | -3.2 | 9.1 |
| chloro | -2.9 | 7.5 |
| 4-cyanophenyl | -2.7 | 10.3 |
| silyl | -2.7 | 11.8 |
| cyclobutyl | -2.6 | 11.1 |
| isopropyl | -2.6 | 10.4 |
| 4-pyridyl | -2.6 | 10.6 |
| ethynyl | -2.6 | 10.2 |
| methylsulfinyl | -2.5 | 12.4 |
| bromo | -2.5 | 7.9 |
| 2-thienyl | -2.4 | 7.3 |
| vinyl | -2.4 | 9.0 |
| cyanomethyl | -2.2 | 13.7 |
| ethyl | -2.1 | 10.5 |
| 4-aminophenyl | -2.1 | 7.4 |
| methyl | -1.8 | 11.0 |
| 4-methoxyphenyl | -1.6 | 8.0 |
| oxiranyl | -1.5 | 10.7 |
| 4-chlorophenyl | -1.4 | 9.2 |
| carbamoyl | -1.3 | 13.3 |
| cyano | -1.2 | 13.6 |
| formyl | -1.0 | 13.7 |
| difluoromethyl | -0.9 | 15.3 |
| allyl | -0.8 | 13.1 |
| acetyl | -0.3 | 13.7 |
| methylsulfonyl | -0.2 | 14.7 |
| H | 0.0 | 14.7 |
| trifluoromethyl | 0.1 | 16.4 |
| methoxymethyl | 0.3 | 11.6 |
| aminomethyl | 0.6 | 14.5 |
| propargyl | 0.8 | 12.9 |
| fluoromethyl | 0.8 | 12.8 |
| acetoxy | 1.1 | 13.0 |
| benzyl | 1.6 | 12.5 |
| carboxy | 1.8 | 12.8 |
| methoxycarbonyl | 2.0 | 15.6 |
| carboxymethyl | 2.1 | 14.9 |
(R = H: 46.3 kcal/mol)